Isomers by computed energy, kJ/mol (electronic energies, gas phase; best shapes found)

NC1CSCC1(N)N < CC1(N)SCC1(N)N < CC(=N)C(N)(N)CS < C=C(N)C(N)(N)CS
0, 42 ± 2, 52 ± 2, 57 ± 2

---

C=C1C=CC(CCl)P1Cl < ClC[C@@H]1C[C@@H]2C=C2P1Cl < ClCC1CC=CC#P1Cl
0, 191 ± 3, 254 ± 9

---

C=NN(/C=C(/F)OC=O)SN < C=NN1C[C@@]2(F)NO[C@H](O2)S1 < C/N=N/C=C(/F)OC(=S)ON < FC1=CN2NCNOC(O1)S2 < C=NN1C=C(F)OC(ON)S1
0, 89 ± 3, 124 ± 3, 140 ± 3, 160 ± 3

---

CC1=[NH+]C(CCO)CO1 < CC(=O)[NH+]1CC1CCO < C=C(O)[NH+]1CC1CCO
0, 119 ± 3, 177 ± 3

---

CCN1[C@@]2(C)CC[C@]1(C)NO2 < CCN1C(C)=CCC1(C)ON < CC/N=C(C)/C=C\C(C)ON < C=C(C/C=C(/C)NCC)ON < CC[NH+]1C(C)=C[CH-]C1(C)ON
0, 42 ± 3, 105 ± 3, 109 ± 3, 237 ± 3

---

Cc1ncc(C2CO2)n1C < CC(=O)c1c[n+](C)[c-]n1C < Cn1[c-][n+](C)cc1CC=O < CN1[C]N(C)/C(=C/C=O)C1 < Cn1[c-][n+](C)cc1C1CO1 < [C-]#[N+][C@@](C)(/C=N/C)[C@@H]1CO1
0, 7 ± 3, 51 ± 3, 63 ± 3, 144 ± 3, 174 ± 3